Lowest calculated barriers found (gas phase, electronic energies; relative to separate molecules; machine-learned potential, ±4 kJ/mol)

{"reactant": "C/C=C/C(=O)F.N/C(F)=C(/N)S", "reactions_kj_mol": [{"product": "C[C@@H](CC(=O)F)[C@@](N)(F)C(N)=S", "barrier": 63, "reaction_energy": -178, "type": "addition"}, {"product": "C/C=C/[C@@](O)(F)[C@@](N)(F)C(N)=S", "barrier": 71, "reaction_energy": -98, "type": "addition"}, {"product": "CC[C@@H](C(=O)F)[C@](N)(S)C(=N)F", "barrier": 116, "reaction_energy": -109, "type": "addition"}, {"product": "C[C@@H](CC(=O)F)[C@@](N)(F)C(=N)S", "barrier": 124, "reaction_energy": -131, "type": "addition"}, {"product": "C/C=C/C(O)(F)N/C(S)=C(/N)F", "barrier": 150, "reaction_energy": -8, "type": "addition"}, {"product": "CC(CC(=O)F)N/C(F)=C(/N)S", "barrier": 172, "reaction_energy": -74, "type": "addition"}, {"product": "C/C=C/[C@@H](F)O[C@](N)(S)C(=N)F", "barrier": 193, "reaction_energy": 3, "type": "addition"}]}